Computed reactions and their energies (gas phase, no zero-point energy; products apart; from a machine-learned potential, ±0.03 eV)

reaction, reaction energy (eV)
CCC(CC)C(C)(O)O>>CCC(CC)C(C)=O.O,0.22
CCC(CC)C(C)(O)O>>C.CCC(CC)C(=O)O,-0.30
CCC(CC)C(C)(O)O>>CC(=O)O.CCCCC,-0.15
CCC(CC)C(C)(O)O>>C=C(O)O.CCCCC,1.01
NCN(CO)C(S)CO>>NC[NH+](CO)C([S-])CO,0.42
NCN(CO)C(S)CO>>C=O.NCNC(S)CO,0.79
NCN(CO)C(S)CO>>C=N.C=NC(S)CO.O,1.45
NCN(CO)C(S)CO>>C=N.OCNC(S)CO,0.96
NCN(CO)C(S)CO>>NCN(CO)C(S)C=O.[H][H],1.25